Computed reactions, easiest found (gas phase, no zero-point energy; relative to separate molecules; products apart, ions in contact; closed-shell steps only; from a machine-learned potential)

reaction, barrier, reaction energy (kcal/mol)
CC(N)C(C)(C)CCO>>C=CC(C)(C)C(C)N.O  72.0 ± 0.6  +11.6 ± 0.6
CC(N)C(C)(C)CCO>>C=CC(C)(C)CCO.N  74.3 ± 0.6  +16.3 ± 0.6
CC(N)C(C)(C)CCO>>C.CC(C)(C=N)CCO  86.6 ± 2.1  +12.7 ± 0.6
CC(N)C(C)(C)CCO>>C=CN.CC(C)CCO  109.6 ± 0.7  +20.9 ± 0.6
COC1C=NC1.S=NOC1CN1>>COC1=CN(SNOC2CN2)C1  20.2 ± 0.8  -13.0 ± 0.8
COC1C=NC1.S=NOC1CN1>>CO[C@H]1C=N[C@@H]1SNO[C@H]1CN1  22.2 ± 0.8  -25.1 ± 0.8
NC(N)CC=C=O>>N=C(N)CCC=O  35.3 ± 0.5  -16.9 ± 0.5
NC(N)CC=C=O>>NC1CC=C(O)N1  35.8 ± 0.5  -9.4 ± 0.5
NC(N)CC=C=O>>NC(=O)[C@H]1C[C@H]1N  35.9 ± 0.5  -15.7 ± 0.5
NC(N)CC=C=O>>NC1CCC(=O)N1  49.4 ± 0.5  -35.6 ± 0.5
NC(N)CC=C=O>>N.N=CCC=C=O  56.5 ± 0.5  +13.1 ± 0.5
NC(N)CC=C=O>>C=CC=O.N=CN  61.3 ± 0.6  +9.8 ± 0.5
NC(N)CC=C=O>>NC(N)CC#CO  90.3 ± 0.5  +29.3 ± 0.5
OCC1=NC1(O)OC#CF>>O=C1N=C1CO.O=C=CF  25.4 ± 0.7  -26.6 ± 0.7
OCC1=NC1(O)OC#CF>>O=C(/N=C/CO)OC#CF  36.0 ± 0.7  -39.8 ± 0.7
OCC1=NC1(O)OC#CF>>O=C1N=C1CO.OC#CF  41.0 ± 0.7  +8.8 ± 0.7
CC/C(=N/OCCCN)SC>>CCC(=N)SC.NCCC=O  52.7 ± 2.1  -24.3 ± 0.8
CC/C(=N/OCCCN)SC>>C=CCN.CCC(N=O)SC  67.3 ± 0.8  +33.5 ± 0.8
CC(C)(Cl)[C@]1(N)[C@@H](Cl)[C@H]1O>>CC(C)(Cl)C(=[NH2+])/C=C\O.[Cl-]  27.2 ± 0.7  -18.1 ± 0.7
CC(C)(Cl)[C@]1(N)[C@@H](Cl)[C@H]1O>>CC(C)=C(N)[C@@H](Cl)[C@@H](O)Cl  38.5 ± 0.7  -15.0 ± 0.7
CC(C)(Cl)[C@]1(N)[C@@H](Cl)[C@H]1O>>CC1(C)C(=N)[C@@H](Cl)[C@H]1O.Cl  39.5 ± 0.7  +7.7 ± 0.7
CC(C)(Cl)[C@]1(N)[C@@H](Cl)[C@H]1O>>CC1(C)C(=N)[C@H](O)[C@@H]1Cl.Cl  43.3 ± 0.7  +8.9 ± 0.7
CC(C)(Cl)[C@]1(N)[C@@H](Cl)[C@H]1O>>CC(C)(Cl)C(N)(C=O)CCl  74.3 ± 0.8  -14.9 ± 0.7